Easiest reactions found, calculated (gas phase, electronic energies; reactants and products apart; from a machine-learned potential)

From C/N=C/C1CO1.CN
- C/N=C/C(CO)NC: barrier 44.1 ± 0.6 kcal/mol, ΔE -31.1 ± 0.6 kcal/mol


From C=NCS
- C=[NH+]C[S-]: barrier 33.5 ± 0.3 kcal/mol, ΔE 24.5 ± 0.3 kcal/mol  ([1,3] hydrogen shift)
- C#[N+][CH2-].S: barrier 57.7 ± 0.3 kcal/mol, ΔE 58.2 ± 0.3 kcal/mol  (loss of hydrogen sulfide)
- CN1CS1: barrier 63.6 ± 2.0 kcal/mol, ΔE 13.0 ± 0.3 kcal/mol
- [CH2-]/[NH+]=C/S: barrier 70.1 ± 0.3 kcal/mol, ΔE 26.3 ± 0.3 kcal/mol  ([1,2] hydrogen shift)
- [C-]#[N+]CS.[H][H]: barrier 88.6 ± 0.3 kcal/mol, ΔE 32.5 ± 0.3 kcal/mol  (loss of hydrogen)